Computed activation energies (electronic energies, gas phase; relative to separate molecules; machine-learned potential)

# O/C=C1\COSSC1
- C=C(C=O)CSSO: barrier 171 ± 2 kJ/mol
- O/C=C(/C[S-])C[O+]=S: barrier 246 ± 9 kJ/mol
- O=CC1COSSC1: barrier 268 ± 2 kJ/mol
# C=C=C[C@H]1C[C@@H]1C(C)=S
- C=C/C=C\C=C\C(C)=S: barrier 189 ± 9 kJ/mol
# O=C=C(O)/C(F)=C1/CN1
- O=C1C(O)=C(F)C12CN2: barrier 73 ± 3 kJ/mol
- C=C1NC(=O)C(O)=C1F: barrier 123 ± 3 kJ/mol
- O.O=C=C=C(F)C1=NC1: barrier 244 ± 3 kJ/mol
- O=C=C(O)[C@]1(F)[C@H]2CN21: barrier 266 ± 3 kJ/mol
# Cl/C=N\Cl.N[C@H]1C[C@@H](S)O1
- Cl/C=N\Cl.NC(O)CC=S: barrier 154 ± 3 kJ/mol
- S[C@@H]1C[C@H](N[C@H](Cl)NCl)O1: barrier 192 ± 3 kJ/mol
# C=CC#[N+]COC
- C=CC=[N+]=C.C=O: barrier 124 ± 2 kJ/mol
- C=[O+]CCCC#N: barrier 163 ± 2 kJ/mol
- C=[O+]CC(C)C#N: barrier 176 ± 2 kJ/mol
- C=C=C=NC[OH+]C: barrier 212 ± 2 kJ/mol
- C=C/C=N/C=[O+]\C: barrier 246 ± 2 kJ/mol
- C=CC#[N+]C.C=O: barrier 247 ± 2 kJ/mol
- CC=C=N/C=[O+]/C: barrier 270 ± 2 kJ/mol
# C=CC(F)C=S.NO/C(Cl)=C/O
- C=C[C@H](F)[C@@H](S)[C@@](Cl)(C=O)ON: barrier 69 ± 4 kJ/mol
- C=C[C@H](F)CS[C@](Cl)(C=O)ON: barrier 83 ± 4 kJ/mol
- NO[C@](Cl)(C=O)CC[C@H](F)C=S: barrier 122 ± 4 kJ/mol
- C=C/C(F)=C\S[C@H](O)[C@@H](Cl)ON: barrier 149 ± 4 kJ/mol